Isomers by computed energy, kJ/mol (gas phase, no zero-point energy; best shapes found; from a machine-learned potential, ±4 kJ/mol)

CC(C)(C)CC(=O)NCCC#N  0
CC(C#N)NC(=O)CC(C)(C)C  17
CC(C)(C)/C=C(\O)NCCC#N  121